Calculated relative energies of isomers, kcal/mol (gas phase, no zero-point energy; best shapes found)

| isomer | energy |
|---|---|
| C=C/C(F)=C\SC(=O)OC=S | 0.0 |
| C=C=C(F)C1SCOC(=O)S1 | 12.5 ± 0.8 |
| C=C1OC(=S)OCS/C=C\1F | 14.2 ± 0.8 |
| O=C1CC2=C(F)C(SCO2)S1 | 18.3 ± 0.9 |
| C=C=C(F)C(SC=O)SC=O | 18.8 ± 0.8 |
| C#C/C(F)=C\SCOC(=O)S | 22.6 ± 0.8 |
| C=C1OC(=S)OCS/C=C/1F | 37.6 ± 0.8 |

---

| isomer | energy |
|---|---|
| C=C(N)CC#[N+][S-] | 0.0 |
| N=C1CC(=NS)C1 | 2.2 ± 0.5 |
| N[C@@]12C[C@]1(N=S)C2 | 33.3 ± 0.5 |

---

| isomer | energy |
|---|---|
| CCC1CCCC1=O | 0.0 |
| CCC1CCC=C1O | 11.7 ± 0.3 |
| O[C@]12CCC[C@H]1CC2 | 17.2 ± 0.3 |
| CCCCCC=C=O | 23.6 ± 0.3 |

---

| isomer | energy |
|---|---|
| CCB(C)/C(C)=C/C=C\N | 0.0 |
| C=C(/C=C/CN)B(C)CC | 10.7 ± 0.7 |
| CCB(C)C1=CC(CN)C1 | 17.0 ± 0.7 |

---

| isomer | energy |
|---|---|
| OC(=S)C(O)=C=C=C=S | 0.0 |
| [O-]C(=C=C=C=S)C(O)=[SH+] | 29.5 ± 2.1 |
| OC1(S)OC1=C=C=C=S | 40.4 ± 0.6 |

---

| isomer | energy |
|---|---|
| C=CO[SiH](CC)OC | 0.0 |
| CC[SiH](CC=O)OC | 15.2 ± 0.6 |
| CC[SiH](/C=C\O)OC | 20.7 ± 0.6 |

---

| isomer | energy |
|---|---|
| CC(C(=O)O)=C(N)N | 0.0 |
| CC(C(=N)N)C(=O)O | 3.2 ± 0.6 |
| C/C(C(=N)[NH3+])=C(\[O-])O | 35.8 ± 0.6 |

---

| isomer | energy |
|---|---|
| O=COCCC=S | 0.0 |
| S=C1CCOCO1 | 4.2 ± 0.5 |
| C=CC(=S)OCO | 5.1 ± 0.5 |
| SC1=CCOCO1 | 11.4 ± 0.5 |
| OCOCC=C=S | 26.2 ± 0.5 |

---

| isomer | energy |
|---|---|
| C=CCS/N=C(/N)C1CC1 | 0.0 |
| C=CCC(N)(N=S)C1CC1 | 24.4 ± 2.1 |
| C=CCC([NH3+])(N=S)[C-]1CC1 | 72.9 ± 2.1 |

---

| isomer | energy |
|---|---|
| O=C(O)C(=O)C(O)S | 0.0 |
| O=CC(O)(S)C(=O)O | 1.7 ± 0.6 |
| O=C(O)C(=S)C(O)O | 3.5 ± 0.6 |
| O=COC(S)=C(O)O | 13.8 ± 0.6 |
| O=C(O)[C@]1(S)O[C@@H]1O | 14.5 ± 0.6 |
| OC1=C(S)OC(O)O1 | 23.5 ± 0.6 |